Easiest computed reactions found for COCOCO, by partner (electronic energies, gas phase; reactants and products apart; closed-shell steps only)

barrier and reaction energy in kcal/mol
acetic acid → C=O.CC(=O)O.COCO   13 ± 1   +17 ± 1
hydrogen chloride → C=O.COCO.Cl   17 ± 1   +17 ± 1
vinyl alcohol → COCOCOC(C)O   48 ± 1   -21 ± 1
2-methoxybutadiene → C=CC(C)(OC)OCOCOC   50 ± 1   -12 ± 1
1,3-butadiene → C/C=C\CC(OC)OCO   54 ± 2   -22 ± 1
hydrogen cyanide → COCOCOC=N   55 ± 1   -9 ± 1
cyclopentadiene → COCOCOC1C=CCC1   56 ± 1   -9 ± 1
methyl vinyl ether → COCCOCOCOC   67 ± 1   -8 ± 1